Computed reactions, easiest found (gas phase, electronic energies; products apart; closed-shell steps only; machine-learned potential)

reaction, reaction energy, barrier (kcal/mol)
COC1=NNCOC1C>>C/C=C(/N=N)OC.C=O,+42.0 ± 0.6,51.6 ± 0.6
COC1=NNCOC1C>>C=N/N=C(/OC)C(C)O,+3.0 ± 0.7,57.4 ± 0.6
COC1=NNCOC1C>>COC(=N)C(C)OC=N,-22.1 ± 0.6,68.1 ± 2.1
COC1=NNCOC1C>>C=C/C(=N\NCO)OC,+9.8 ± 0.6,70.8 ± 0.6
COC1=NNCOC1C>>C.COC1=COCN=N1,+34.0 ± 0.6,85.6 ± 0.6